Loss of methylamine, calculated barrier and reaction energy (electronic energies, gas phase; products apart; closed-shell steps only; machine-learned potential, ±0.6 kcal/mol)

(barrier, reaction energy; kcal/mol)
- CNSC#CC=N → CN.N=C=C=C=S: 53.4, -0.8
- C=C=CCC(CC)NC → C=C=C/C=C/CC.CN: 68.1, 15.2
- CCC(N)(CN)CNS → CCC(=N)CNS.CN: 105.4, 19.2
- C=C(OC)C(C)(O)NC → C=C(OC)C(C)=O.CN: 37.5, 10.5
- CNC(O)ONC#CO → CN.O=CONC#CO: 38.5, 5.0
- CNN(C)/C(N)=C/[SiH2]F → C=N/C(N)=C/[SiH2]F.CN: 70.9, -0.2
- CNNC1CCCC1 → CN.N=C1CCCC1: 86.3, -11.4
- CC(O)(CN)C(=O)F → CC(=O)C(=O)F.CN: 98.2, 22.3